Lowest calculated barriers found (gas phase, electronic energies; relative to separate molecules; closed-shell steps only; ±0.8 kcal/mol)

From CC(=O)Oc1ccccn1.NN

| product | reaction energy (kcal/mol) | barrier (kcal/mol) | kind |
|---|---|---|---|
| CC(=O)OC1=NC(NN)C=CC1 | 4.0 | 42.3 | addition |
| CC(=O)OC1=NCC(NN)C=C1 | 11.4 | 66.6 | addition |